Isomers by computed energy, kcal/mol (gas phase, no zero-point energy; best shapes found; ±0.6 kcal/mol)

isomer,energy
C=C1CCC(=O)S1,0
C=C1CCC(=S)O1,14
O=C1CC/C1=C/S,26
C#CCCC(=O)S,34
C#CCCC(O)=S,37

---

isomer,energy
O=C(S)Cc1ccccc1,0
OC(=S)Cc1ccccc1,2
O=CC(S)c1ccccc1,12
O=C1CC2=CC=CCC2S1,14
O/C(S)=C\c1ccccc1,14
O=C1CC2=CCC=CC2S1,15

---

isomer,energy
CC(=S)[C@H]1CC(=O)[C@]1(C)F,0
CC(=S)/C=C/C(O)=C(\C)F,1
CC(=S)[C@@H](C=C=O)[C@@H](C)F,4
C=C(F)/C(O)=C\C=C(\C)S,8
CC(=S)[C@H]1C=C(O)[C@]1(C)F,12

---

isomer,energy
BC[C@]1(C)CCC[C@H]1C,0
B/C=C(\C)CCCCC,9
B/C=C(\C)C(C)CCC,10

---

isomer,energy
O=C(S)CC1CCC1,0
OC(=S)CC1CCC1,2
O/C(S)=C/C1CCC1,18

---

isomer,energy
C=C(C#CCCOC)CC,0
COCCC#CC1(C)CC1,8
CCC(C)=C=C=CCOC,8

---

isomer,energy
CC1CC(=O)O1,0
C/C=C/OC=O,9
CC1OCC1=O,25
C[C@H]1O[C@H]1C=O,31
C[C@H]1O[C@@H]2O[C@@H]21,51

---

isomer,energy
CCC1(CCl)CCC=NC1=O,0
CCC1(CCl)CC=CN=C1O,1
CC/C(=C\Cl)CCCN=C=O,6
C/C=C(\CCl)CCCN=C=O,6
CCC(C=O)(CCl)CCC#N,6
C=CC(CC)(CCl)C(=O)N=C,24

---

isomer,energy
CC(C)CC(=O)S,0
CC(C)CC(O)=S,2
CC(C)/C=C(/O)S,19

---

isomer,energy
C=N[C@@H](C)[C@@H](C)OCN,0
C[C@H]1OCNN(C)[C@H]1C,8
C=NN(C)[C@@H](C)[C@@H](C)O,13
C=CC(C)N(C)NCO,25